Isomers by computed energy, kcal/mol (gas phase, no zero-point energy; best shapes found; from a machine-learned potential, ±0.6 kcal/mol)

C[C@@H]1[C@@H](C)CC[Si@@]1(C)Cl < CC[Si@]1(Cl)CCC[C@H]1C < C=C[C@@H](C)[Si@](C)(Cl)CC
0.0, 2.9, 14.3

CS(=O)CNC(=O)CN < CS(=O)C/N=C(\O)CN < C[S+](O)[CH-]NC(=O)CN < [CH2-][S+](O)CNC(=O)CN < [CH2-][S+]1CNC(O)(CN)O1 < C[S+](O)CN/C([O-])=C\N
0.0, 10.7, 26.3, 28.0, 33.8, 52.7